Calculated reactions, lowest barriers found (electronic energies, gas phase; products apart; closed-shell steps only)

product, barrier, reaction energy (kcal/mol)

From CCc1cccc(O[N+](=O)[O-])c1
CCC1=CC(=O)C(ON=O)C=C1	32 ± 2	-9 ± 1  (sigmatropic shift)
CCC1=CC=CC(=O)C1ON=O	32 ± 2	-9 ± 1  ([2,3] sigmatropic shift)
CCc1c#cccc1.O=[N+]([O-])O	78 ± 1	75 ± 1


From Cc1cccc(C(C)(C)C)c1
C=C1C=CCC(C(C)(C)C)=C1	98 ± 1	27 ± 1  ([1,5] hydrogen shift)